Isomers by computed energy, eV (gas phase, no zero-point energy; best shapes found; from a machine-learned potential, ±0.03 eV)

CCC(=O)C1=C(C)CCPC1  0.00
C=C(C)C1(C(=O)CC)CP1C  0.48
C=C1CCPC/C1=C(/O)CC  0.56
C=C(C(=O)CC)C(C)CC=P  0.98

C=[N+](CCCO)[B-](F)(F)F  0.00
OCCCN(CF)B(F)F  0.83
C[N+]1([B-](F)(F)F)CCCO1  1.02

BC(C)C(=C=S)C(C)=O  0.00
CC1[BH2-][S+]=C/C1=C1\CO1  0.73
C=C[BH2-]/C(C#[S+])=C(/C)O  0.74
BC(C)/C(C=S)=C1/CO1  1.52

C[C@H]1C[C@@H](C(N)=S)S1  0.00
C/C=C/C(N)(S)C=S  1.04
C[C@@H]1S[C@H]2[C@@H]1[C@@]2(N)S  1.47

CC(=O)C1(Cl)CN=C(N)N1  0.00
CC(=O)C1(N)CN1C(=N)Cl  1.48
CC(=O)[C@@]12CN1[C@@](N)(Cl)N2  2.16
C=C(O)[C@@]12CN1[C@@](N)(Cl)N2  2.63

C/N=C(\N)C(N)C=O  0.00
C/N=C(\O)C(N)C=N  0.30
C/N=C1\N[C@@H](O)[C@H]1N  0.50
C/N=C(/[CH-][NH3+])NC=O  2.07